Isomers, calculated energies in kcal/mol (gas phase, electronic energies; best shapes found; machine-learned potential, ±0.6 kcal/mol)

C[C@@H]1C=C(O)[C@@](N)(F)O1  0
C/C(O)=C/C(O)=C(\N)F  13
CC(O)/C=C(/O)C(=N)F  13
N/C(F)=C(/O)[C@@H]1C[C@@H]1O  35

N[C@@H]1S[C@H]1N  0
N=CC(N)S  3
N=CC([NH3+])[S-]  17
N[C@@H]1N[C@H]1S  17

FCN1CCCCC1  0
CC1CCCN1CF  3
C=CCCCNCF  18
CC1C[CH-]C[NH+]1CF  82

C[C@@H]1C=C[C@](O)(F)N1C  0
CC(/C=C/F)N(C)C=O  6
C[C@@H]1C=C(F)[C@H](O)N1C  11
C/C=C/C(F)/C(O)=N/C  13
CNC(C)/C=C(/F)C=O  21